Lowest calculated barriers found (gas phase, no zero-point energy; products in contact; from a machine-learned potential)

{"reactant": "CC(F)C1=COO1", "reactions_kcal_mol": [{"product": "CC(F)C(=O)C=O", "reaction_energy": -83.0, "barrier": 13.5, "error": 2.1, "type": "ring opening"}]}

{"reactant": "C=C(OC#CC)C1=CC1", "reactions_kcal_mol": [{"product": "C=C=C1CC1C(C)=C=O", "reaction_energy": -37.0, "barrier": 30.3, "error": 0.4, "type": "[3,3] sigmatropic shift"}, {"product": "C=C1O/C(=C\\C)C12C=C2", "reaction_energy": -22.8, "barrier": 52.7, "error": 0.5}, {"product": "C=C(C(C)=C=O)C1=CC1", "reaction_energy": -41.5, "barrier": 59.3, "error": 0.4, "type": "[1,3] shift of a group"}]}

{"reactant": "CP(C#CN=O)#[N+][O-]", "reactions_kcal_mol": [{"product": "CP=C=C(N=O)N=O", "reaction_energy": -2.3, "barrier": 19.7, "error": 2.1, "type": "[1,3] shift of a group"}, {"product": "C/[P+]([O-])=C(/C#N)N=O", "reaction_energy": -94.4, "barrier": 50.8, "error": 2.1}, {"product": "CO[N+]#P=C=C=N[O-]", "reaction_energy": 5.6, "barrier": 55.5, "error": 2.1, "type": "[1,3] shift of a group"}]}

{"reactant": "CSC1C(=O)C=CC(=O)C1=[N+]([O-])[O-]", "reactions_kcal_mol": [{"product": "C=S.O=C1C=CC(=O)C(N([O-])O)=C1", "reaction_energy": 23.8, "barrier": 54.3, "error": 2.2}, {"product": "CSC1C([O-])=CC=C1C(=O)[N+](=O)[O-]", "reaction_energy": -5.3, "barrier": 72.7, "error": 0.9}, {"product": "CSC1C(=O)C=COC(=O)/C1=N/[O-]", "reaction_energy": -13.2, "barrier": 87.9, "error": 0.9}]}